Computed reactions, easiest found (gas phase, no zero-point energy; reactants and products apart; closed-shell steps only; machine-learned potential)

Reactant: C=C(Cl)C#N.OC1(F)CS1
Product: N#C[C@]1(Cl)CS[C@@](O)(F)C1
Barrier: 2.00 ± 0.09 eV
Reaction energy: -1.84 ± 0.03 eV

Reactant: C=C(Cl)C#N.OC1(F)CS1
Product: C=C(Cl)C(=N)OC1(F)CS1
Barrier: 2.17 ± 0.03 eV
Reaction energy: -0.45 ± 0.03 eV

Reactant: C=C(CC(C)(C)N)OC
Product: COC1(C)CC(C)(C)N1
Barrier: 2.99 ± 0.03 eV
Reaction energy: 0.20 ± 0.03 eV

Reactant: C=C(CC(C)(C)N)OC
Product: C=C(O)CC(C)(C)NC
Barrier: 3.27 ± 0.03 eV
Reaction energy: -0.10 ± 0.03 eV

Reactant: C=C(CC(C)(C)N)OC
Product: CCC(=O)CC(C)(C)N
Barrier: 3.40 ± 0.09 eV
Reaction energy: -0.92 ± 0.03 eV

Reactant: C=C(CC(C)(C)N)OC
Product: C=C=CC(C)(C)N.CO
Barrier: 3.70 ± 0.03 eV
Reaction energy: 1.48 ± 0.03 eV

Reactant: C=C(CC(C)(C)N)OC
Product: C=C(C)OC.CC(C)=N
Barrier: 4.19 ± 0.03 eV
Reaction energy: 0.66 ± 0.03 eV

Reactant: C=C(CC(C)(C)N)OC
Product: COC1CNC(C)(C)C1
Barrier: 4.80 ± 0.03 eV
Reaction energy: -0.19 ± 0.03 eV